Partners for C=CCC(C)=C=O: lowest calculated barriers found (electronic energies, gas phase; reactants and products apart; closed-shell steps only)

| partner | products | barrier (kJ/mol) | reaction energy (kJ/mol) |
|---|---|---|---|
| performic acid | C=CCC1(C)OC1=O.O=CO | 57 ± 2 | -266 ± 2 |
| cyclopentadiene | C=CC[C@@]1(C)C(=O)[C@@H]2CC=C[C@@H]21 | 62 ± 2 | -117 ± 2 |
| formonitrile oxide | C=CC/C(C)=C1/OC=NO1 | 84 ± 3 | -164 ± 3 |
| 1,3-butadiene | C=CC[C@@]1(C)C(=O)C[C@@H]1C=C | 85 ± 2 | -110 ± 2 |
| methanol | C=CC/C(C)=C(/O)OC | 120 ± 2 | -61 ± 2 |
| methanethiol | C=CC/C(C)=C(/O)SC | 121 ± 3 | -78 ± 3 |
| isoprene | C=CC[C@@]1(C)C[C@@H](C(=C)C)C1=O | 138 ± 9 | -115 ± 2 |
| furan | CC(=C=O)/C=C/CC1CC=CO1 | 162 ± 2 | -55 ± 2 |
| hydroxylamine | C=CCC(C)C(=O)ON | 175 ± 3 | -171 ± 3 |